Loss of hydrogen sulfide: 6 computed examples (electronic energies, gas phase; products apart; closed-shell steps only)

barrier, reaction energy in kcal/mol
C=C/C(S)=C/N(C)S | C=CC(=S)/C=N/C.S | 30.9 ± 2.1 | 1.4 ± 0.6
CNCC(C)S | C=CCNC.S | 73.9 ± 0.4 | 23.9 ± 0.4
BNC(C)(O)S | BNC(C)=O.S | 36.1 ± 0.4 | 0.3 ± 0.4
CC(S)NCC(=O)F | C/C=N/CC(=O)F.S | 41.3 ± 0.6 | 15.6 ± 0.6
N[C@H]1C[C@H](S)C(O)=C1O | NC1=C(O)C(O)=CC1.S | 44.1 ± 0.6 | 17.2 ± 0.6
CCSC(C)(F)C(=O)S | CC1(F)SCCC1=O.S | 72.1 ± 0.6 | 6.7 ± 0.6